Computed reactant, transition state and product (gas phase, electronic energies; ±0.6 kcal/mol)

CNC(C)(O)/N=C/N → CC(=O)/N=C/N.CN (loss of methylamine)

Reactant (Å):
C -2.11 0.67 1.31
N -0.71 0.30 1.20
C -0.19 0.13 -0.15
C -1.11 -0.58 -1.13
O 0.03 1.42 -0.68
N 1.00 -0.68 0.02
C 2.09 -0.25 -0.49
N 3.27 -0.92 -0.34
H -2.81 -0.10 0.96
H -2.29 1.58 0.73
H -2.34 0.90 2.35
H -0.50 -0.54 1.72
H -0.62 -0.64 -2.10
H -2.04 -0.02 -1.26
H -1.33 -1.58 -0.78
H 0.32 1.95 0.07
H 2.15 0.69 -1.03
H 3.99 -0.74 -1.00
H 3.20 -1.87 -0.02

Transition state (Å), 34.2 kcal/mol above it:
C -2.03 0.50 1.41
N -0.62 0.65 1.06
C -0.10 0.29 -0.37
C -1.19 -0.25 -1.27
O 0.32 1.55 -0.67
N 0.90 -0.75 -0.15
C 2.08 -0.42 -0.52
N 3.15 -1.25 -0.35
H -2.34 -0.55 1.37
H -2.64 1.07 0.71
H -2.20 0.89 2.41
H -0.02 0.18 1.74
H -0.73 -0.41 -2.25
H -1.99 0.47 -1.38
H -1.58 -1.21 -0.92
H -0.17 1.66 0.59
H 2.29 0.56 -0.95
H 3.96 -1.09 -0.92
H 2.94 -2.21 -0.14

Product (Å), at +0.6 kcal/mol:
C -2.49 0.93 2.38
N -1.37 0.30 1.69
C 0.30 0.07 -1.19
C -1.01 -0.44 -1.70
O 0.44 1.19 -0.73
N 1.33 -0.89 -1.25
C 2.51 -0.41 -1.14
N 3.60 -1.19 -1.11
H -2.96 0.21 3.05
H -3.24 1.23 1.65
H -2.23 1.81 2.97
H -0.67 0.01 2.36
H -0.87 -0.97 -2.64
H -1.71 0.38 -1.81
H -1.40 -1.15 -0.97
H -0.92 0.96 1.08
H 2.70 0.66 -1.07
H 4.52 -0.81 -1.05
H 3.48 -2.19 -1.15

Bond lengths, start to saddle to product (Å; atoms in order): N2-C3 1.45, 1.56, 3.34; O5-H16 0.96, 1.36, 2.27; N2-H16 2.25, 1.21, 1.01